Calculated barriers (gas phase, no zero-point energy; relative to separate molecules; ±0.8 kcal/mol)

reaction, barrier (kcal/mol)
C#CC(=N)OC.CC(Cl)=C(O)O -> C#C[C@@](N)(OC)[C@](C)(Cl)C(=O)O | 11.1
C#CC(=N)OC.CC(Cl)=C(O)O -> COC(N)=C=CC(C)(Cl)C(=O)O | 16.0
C#CC(=N)OC.CC(Cl)=C(O)O -> C=C(C(=N)OC)C(C)(Cl)C(=O)O | 19.7
C#CC(=N)OC.CC(Cl)=C(O)O -> C#CC(N)(OC)C(O)(O)C(=C)Cl | 44.0
CC(C)OC(=S)C1CC=CC1 -> C=CC.O=C(S)C1CC=CC1 | 44.8
CC(C)OC(=S)C1CC=CC1 -> C=CC1CC=C(OC(C)C)S1 | 57.2
CC(C)OC(=S)C1CC=CC1 -> CC(C)OC(S)=C1CC=CC1 | 61.7
CC(C)OC(=S)C1CC=CC1 -> C=CC.OC(=S)C1CC=CC1 | 61.8
CC(C)OC(=S)C1CC=CC1 -> CC(C)O[C@@H]1S[C@H]2C=C[C@@H]1C2 | 73.7
CC(C)OC(=S)C1CC=CC1 -> CC(C)O.S=C=C1CC=CC1 | 85.3
C/C(=C\F)N=N.N#COC1CN1 -> CC1=NNN=C(O[C@@H]2CN2)[C@H]1F | 23.1
C/C(=C\F)N=N.N#COC1CN1 -> C/C(CF)=N/N[C@@H]1N[C@@H]1OC#N | 51.0
CSC/N=C(\C)S -> CSCNC(C)=S | 25.4
CSC/N=C(\C)S -> C=NC(=C)S.CS | 49.0
CSC/N=C(\C)S -> C=NC(C)S.C=S | 49.7
CSC/N=C(\C)S -> C=C(S)/N=C\SC.[H][H] | 71.0